Isomers by computed energy, kcal/mol (gas phase, no zero-point energy; best shapes found; from a machine-learned potential, ±0.6 kcal/mol)

isomer,energy
BNCCC=C,0.0
BN[C@H]1C[C@H]1C,6.3
[BH3-]/[NH+]=C\CC=C,30.6
[BH3-][NH+]1CC2CC21,49.7

isomer,energy
CC(O)NSC=S,0.0
C[C@H]1NS[C@@H](S)O1,0.9
CC(NS)OC=S,5.0

isomer,energy
N/C(C=O)=C1\COC1=O,0.0
C=C(C(=O)O)C(N)=C=O,1.1
NC(=C=O)C(=C=O)CO,31.4
N[C@H]1C(=O)[C@@]12COC2=O,33.8
NC(=C=O)C1=C(O)OC1,44.1

isomer,energy
O=CNC/C=C/C(=O)O,0.0
N=COC1CCOC1=O,12.1
C=CC(OC=N)C(=O)O,19.3
C=CC(OC=N)=C(O)O,39.2
C=C/C(OC=[NH2+])=C(\[O-])O,53.2

isomer,energy
CC(C)OC1=NCC1,0.0
C=NC(=C)OC(C)C,5.1
CC(C)OC1=CCN1,16.1

isomer,energy
CCC(C)(Cl)C=C=O,0.0
CCC(C)=C=C(O)Cl,25.3
CCC(C)(Cl)C#CO,31.7